Loss of methanol, calculated barrier and reaction energy (gas phase, electronic energies; products apart; closed-shell steps only)

barrier, reaction energy in kcal/mol
CN[C@](O)(Br)[C@@](F)(NC)OC → C/N=C(\F)C(O)(Br)NC.CO: 64.2 ± 0.8, 13.3 ± 0.8
COC(C)C1=C(O)N1C → C/C=C1\C(=O)N1C.CO: 24.0 ± 0.6, -22.7 ± 0.7
COC1SNCN=C1C → CC1=CSNC=N1.CO: 72.4 ± 0.6, 14.0 ± 0.6
COCSCSC → C1CSCS1.CO: 85.2 ± 2.1, -3.0 ± 0.5
COC(C)(C)C(C)=S → C=C(C)C(C)=S.CO: 66.2 ± 0.6, 14.5 ± 0.6
C=C1CC1(S)OC → C=C1CC1=S.CO: 41.8 ± 0.5, 21.6 ± 0.5